Calculated barriers (gas phase, no zero-point energy; relative to separate molecules; closed-shell steps only; machine-learned potential)

CSN1OC1Br
  Br.C=[S+]/N=C/[O-]   activation energy 49.8 ± 0.4 kcal/mol

* * *

C=C(CS)C1CC1
  CC1(C2CC2)CS1   activation energy 48.9 ± 0.5 kcal/mol
  C=CC1CC1.C=S   activation energy 59.9 ± 2.1 kcal/mol
  C=C/C=C(\C)CS   activation energy 62.4 ± 2.1 kcal/mol
  C=C(/C=C/C)CS   activation energy 63.4 ± 2.1 kcal/mol
  C=C(C)C(=C)CS   activation energy 71.4 ± 2.1 kcal/mol
  C=C1CCCSC1   activation energy 77.4 ± 0.5 kcal/mol
  SC1(C2CC2)CC1   activation energy 78.0 ± 2.1 kcal/mol

* * *

C[N+]12[BH2-]C1OCC2
  C[N+]1(CC=O)[BH2-]C1   activation energy 94.7 ± 2.1 kcal/mol

* * *

CCC(C)C(N)=S
  CCC(C)C(=N)S   activation energy 38.2 ± 0.5 kcal/mol
  C/C=C(\N)S.C=C   activation energy 60.8 ± 0.5 kcal/mol
  CC/C(C)=C(/N)S   activation energy 62.4 ± 0.5 kcal/mol
  CC/C(C)=C(/[NH3+])[S-]   activation energy 78.8 ± 0.5 kcal/mol
  C[C@@H]1[C@H](C)[C@]1(N)S   activation energy 80.7 ± 0.5 kcal/mol
  CCCC.N=C=S   activation energy 89.9 ± 0.5 kcal/mol
  CC1CCC1=S.N   activation energy 94.7 ± 0.5 kcal/mol

* * *

N#CC(=O)CP.NCBr
  N#CC(O)(CP)NCBr   activation energy 35.5 ± 0.7 kcal/mol
  OC(=C=NNCBr)CP   activation energy 73.7 ± 0.7 kcal/mol

* * *

O[C@@H](CF)[C@@]1(Br)N[C@@H]1O
  Br.N=C(C=O)C(O)CF   activation energy 23.2 ± 0.6 kcal/mol
  O[C@H]1N[C@@]1(O)[C@H](Br)CF   activation energy 53.0 ± 0.7 kcal/mol
  O.O[C@@H](CF)[C@]1(Br)C=N1   activation energy 60.2 ± 0.6 kcal/mol
  C=C(O)[C@@]1(Br)N[C@@H]1O.F   activation energy 72.3 ± 0.6 kcal/mol

* * *

C/C=C\N=C1\OCC1C
  C[C@@H]1C=N[C@]12OC[C@@H]2C   activation energy 44.5 ± 0.6 kcal/mol
  C/C=C\N=C=O.C=CC   activation energy 49.7 ± 0.7 kcal/mol
  C/C=C\N=C=C(C)CO   activation energy 90.5 ± 0.6 kcal/mol

* * *

CCP/C=C\N.O=C1OC(=S)S1
  CC/P=C/[C@@H](N)[C@@]1(S)OC(=O)S1   activation energy 21.6 ± 0.8 kcal/mol
  CCP[C@@H](C=N)S[C@@H]1OC(=O)S1   activation energy 35.5 ± 0.8 kcal/mol

* * *

C=NNCN.SC1=NOCC1
  NCNNCN1OCC=C1S   activation energy 40.9 ± 0.8 kcal/mol

* * *

NN=C=C1OCONS1
  N=N/C=C1/OCONS1   activation energy 48.5 ± 0.7 kcal/mol
  NNC#CSNOC=O   activation energy 71.4 ± 0.7 kcal/mol

* * *

S=CCOC#CCl
  C=CSC(Cl)=C=O   activation energy 12.8 ± 0.5 kcal/mol
  C=C=S.O=C=CCl   activation energy 41.6 ± 0.5 kcal/mol
  [S-]/C=C/[O+]=C=CCl   activation energy 53.0 ± 0.5 kcal/mol

* * *

CC(C)(F)CC(F)(Br)CO
  Br.CC(C)(F)C/C(F)=C/O   activation energy 50.0 ± 0.7 kcal/mol
  Br.CC(C)(F)C/C(F)=C\O   activation energy 50.3 ± 0.7 kcal/mol
  C=C(C)CC(F)(Br)CO.F   activation energy 59.1 ± 0.7 kcal/mol
  CC(C)(F)/C=C(/Br)CO.F   activation energy 67.7 ± 0.7 kcal/mol
  CC(C)(F)C/C(Br)=C/O.F   activation energy 67.8 ± 0.7 kcal/mol
  CC(C)(F)C/C(Br)=C\O.F   activation energy 70.0 ± 0.7 kcal/mol
  CC(C)(F)C(F)(CO)CBr   activation energy 71.0 ± 0.7 kcal/mol
  CC(C)(F)CCC(O)(F)Br   activation energy 117.0 ± 0.7 kcal/mol